Easiest reactions found, calculated (gas phase, electronic energies; products apart; closed-shell steps only)

C[C@@]1(N)[C@H](N)NO[C@H]1Cl

| product | reaction energy (kcal/mol) | barrier (kcal/mol) | kind |
|---|---|---|---|
| C[C@@](N)(C=N)[C@H](Cl)ON | 12.0 ± 0.7 | 63.4 ± 0.6 |  |
| CC(=N)C(N)NOCCl | 11.6 ± 0.7 | 98.9 ± 0.6 |  |
| CC(=N)C(Cl)ONCN | 14.0 ± 0.6 | 99.8 ± 0.6 |  |

---

C#C/C(C=S)=N\NCN=C=O

| product | reaction energy (kcal/mol) | barrier (kcal/mol) | kind |
|---|---|---|---|
| O=C=NCN[N-]C1=C=C[S+]=C1 | 16.7 ± 0.8 | 19.9 ± 0.8 | ring closure (ring of 5) |
| C=C=C(C=S)/N=N/CN=C=O | 8.3 ± 0.8 | 39.1 ± 0.9 | [1,5] hydrogen shift |
| C=C1C(=O)N=CNN=C1C=S | -20.3 ± 0.8 | 49.9 ± 0.8 |  |
| N=NC(=C=CCN=C=O)C=S | 9.5 ± 0.8 | 65.8 ± 0.8 | [1,5] shift of a group |
| C#CC(=C=S)NNCN=C=O | 23.7 ± 0.8 | 73.0 ± 2.2 | [1,3] hydrogen shift |

---

C=C([C@@H](N)O)[C@](O)(CC)SC

| product | reaction energy (kcal/mol) | barrier (kcal/mol) | kind |
|---|---|---|---|
| C=C(C=O)C(O)(CC)SC.N | 9.9 ± 0.8 | 43.0 ± 0.8 | loss of ammonia |
| C=S.CC/C(O)=C(/C)C(N)O | 28.8 ± 0.8 | 44.5 ± 0.8 |  |
| C=C(C(=O)CC)C(N)O.CS | 9.1 ± 0.8 | 45.5 ± 0.8 | loss of methanethiol |
| CC[C@]1(O)SCC[C@H]1[C@@H](N)O | -20.8 ± 0.8 | 92.6 ± 0.8 |  |

---

C=CCSN(C)CC

| product | reaction energy (kcal/mol) | barrier (kcal/mol) | kind |
|---|---|---|---|
| C=C.C=CCSNC | 22.3 ± 0.6 | 74.6 ± 0.6 | loss of ethylene |
| C=CCSN=C.CC | 12.6 ± 0.6 | 75.4 ± 2.1 | loss of ethane |

---

CC/C=C\ON(C)C

| product | reaction energy (kcal/mol) | barrier (kcal/mol) | kind |
|---|---|---|---|
| C=NC.CCCC=O | -25.6 ± 0.6 | 28.8 ± 0.6 |  |
| CCC(C=O)N(C)C | -38.6 ± 0.6 | 31.6 ± 2.1 | [1,3] shift of a group |

---

C=C1CN(CCN)C1O

| product | reaction energy (kcal/mol) | barrier (kcal/mol) | kind |
|---|---|---|---|
| C=C(C=O)CNCCN | -13.9 ± 0.6 | 40.4 ± 0.6 |  |
| C=C=CO.C=NCCN | 31.1 ± 0.6 | 59.1 ± 0.7 | retro-[2+2] cycloaddition |
| C[C@@]12CN(CCN)[C@@H]1O2 | 13.4 ± 0.6 | 74.4 ± 0.6 |  |

---

COCC(O)=C=CN=N

| product | reaction energy (kcal/mol) | barrier (kcal/mol) | kind |
|---|---|---|---|
| C#CC(O)COC.N#N | -50.1 ± 0.6 | 14.3 ± 0.6 | loss of nitrogen |
| COCC([O-])=C=CN=[NH2+] | 22.9 ± 2.1 | 46.6 ± 0.7 | [1,6] hydrogen shift |
| COC1C(O)=C1/C=N\N | 4.1 ± 0.6 | 53.0 ± 0.7 |  |
| C=C(O)/C=C/N=N.C=O | -7.8 ± 0.6 | 54.2 ± 0.6 | loss of formaldehyde |

---

C[BH2-]/[NH+]=C\OC(F)(F)F

| product | reaction energy (kcal/mol) | barrier (kcal/mol) | kind |
|---|---|---|---|
| CBNCOC(F)(F)F | -41.5 ± 0.6 | 23.6 ± 0.6 | [1,3] hydrogen shift |
| CB/N=C\OC(F)(F)F.[H][H] | -1.7 ± 0.6 | 39.2 ± 0.6 | loss of hydrogen |
| BNC(C)OC(F)(F)F | -34.5 ± 0.6 | 40.9 ± 0.6 | [1,3] shift of a group |
| BN=COC(F)(F)F.C | 4.3 ± 0.6 | 43.6 ± 0.6 | loss of methane |
| C[BH-]1[NH2+]C1OC(F)(F)F | -11.7 ± 0.6 | 54.2 ± 0.7 |  |
| CBNC=O.FC(F)F | -33.4 ± 0.6 | 60.0 ± 0.6 |  |
| C[BH2-]/[NH+]=C\F.O=C(F)F | 9.4 ± 0.6 | 69.4 ± 0.6 |  |